Computed reactions, easiest found (electronic energies, gas phase; closed-shell steps only)

From C=C1CN[C@@H]2CC[C@H]1C2

| product | reaction energy (kJ/mol) | barrier (kJ/mol) | kind |
|---|---|---|---|
| C[C@]12CN1[C@@H]1CC[C@H]2C1 | +53 ± 3 | 344 ± 3 |  |
| C[C@]12CN[C@@H]3CC[C@H]1[C@@H]32 | +27 ± 3 | 371 ± 9 |  |
| C=CC1CC=C(C)CN1 | +48 ± 3 | 389 ± 3 |  |
| C=C1CN=CCC1CC | +27 ± 3 | 416 ± 3 |  |
| C[C@@]12CN[C@H]3C[C@@H]1C[C@H]32 | +49 ± 3 | 420 ± 3 |  |
| C=C1CN=CCCC1C | +44 ± 3 | 424 ± 3 |  |

---

From C=C1C[C@@]1(C)C[C@@H](F)Cl

| product | reaction energy (kJ/mol) | barrier (kJ/mol) | kind |
|---|---|---|---|
| C=C=C[C@H](C)C[C@@H](F)Cl | -17 ± 3 | 289 ± 3 |  |
| C=C(C)/C(C)=C\C(F)Cl | -78 ± 3 | 311 ± 3 |  |

---

From O=NC1=CCCSC1

| product | reaction energy (kJ/mol) | barrier (kJ/mol) | kind |
|---|---|---|---|
| C1CC2ON=C2CS1 | +10 ± 2 | 149 ± 2 | ring closure (ring of 4) |
| O[N-]C1=CCC[S+]=C1 | +148 ± 9 | 224 ± 9 | [1,4] hydrogen shift |
| O/N=C1\C=CCSC1 | -59 ± 2 | 229 ± 2 | [1,5] hydrogen shift |
| [O-]/N=C1/C=CC[SH+]C1 | +188 ± 2 | 254 ± 2 | hydrogen shift |
| [O-]NC1=CCC[S+]=C1 | +118 ± 9 | 258 ± 2 | [1,3] hydrogen shift |
| [O-]/N=C1/CCC=[S+]C1 | +146 ± 9 | 273 ± 2 | hydrogen shift |
| O/N=C1\CS[C@@H]2C[C@H]12 | -15 ± 2 | 340 ± 9 |  |